Calculated reaction energies (electronic energies, gas phase; reactants and products apart; closed-shell steps only; from a machine-learned potential, ±3 kJ/mol)

reaction, reaction energy (kJ/mol)
C=C/N=C(/C)C(C)SN >> C[C@@H]1N=CC[C@]1(C)SN  -73
C=CC(=C=O)ONCC >> C=CC(=O)C=O.CC=N  -156
C=CC(=C=O)ONCC >> CCNOC1=CCC1=O  -39
C/C=C(\C)[C@@]1(C)O[C@@H]1CC >> CC[C@H]1O[C@H](C)C(C)=C1C  -98
C/C=C(\C)[C@@]1(C)O[C@@H]1CC >> CCC(=O)/C(C)=C(/C)CC  -90
C/C=C(\C)[C@@]1(C)O[C@@H]1CC >> C/C=C(\C)C(C)C(=O)CC  -94
CCNC=C=C(C)NC >> CC/N=C/C=C(\C)NC  -100
CCNC=C=C(C)NC >> C=C(/[C-]=C\[NH2+]CC)NC  188
CCNC=C=C(C)NC >> C=C.CN/C(C)=C/C=N  0
CCNC=C=C(C)NC >> C=C.CNC(C)=C=CN  95
C=NC(N)(CC1=CN1)PC >> C=C1NC1C/N=C(/N)PC  -165
C=NC(N)(CC1=CN1)PC >> C=[N+]1[CH-]C(=N)CC1(N)PC  -221
C=C(S)NCC.NNSCS >> CCN[C@@H](S)C[C@H](S)SNN  -84